Easiest reactions found, calculated (electronic energies, gas phase; reactants and products apart; closed-shell steps only)

CC(C)(CN)C(O)C=S

| product | barrier (kcal/mol) | reaction energy (kcal/mol) |
|---|---|---|
| CC(C)(C=C=S)CN.O | 79 ± 1 | 15 ± 1 |
| CC(C)CN.O=CC=S | 95 ± 1 | 20 ± 1 |
| C=N.CC(C)C(O)C=S | 105 ± 1 | 24 ± 1 |

* * *

Cl[SiH2]C1CC1

| product | barrier (kcal/mol) | reaction energy (kcal/mol) |
|---|---|---|
| CC/C=[SiH]/Cl | 69 ± 2 | 17 ± 1 |
| C1[C@@H]2[SiH2][C@@H]12.Cl | 77 ± 1 | 69 ± 1 |
| C=CC[SiH2]Cl | 79 ± 2 | -5 ± 1 |
| Cl[SiH]1CCC1 | 83 ± 1 | -12 ± 1 |
| [SiH2]=CCCCl | 84 ± 2 | 52 ± 1 |
| Cl.[SiH2]=C1CC1 | 89 ± 1 | 82 ± 1 |

* * *

O=C=C(O)F

| product | barrier (kcal/mol) | reaction energy (kcal/mol) |
|---|---|---|
| O[C]F.[C-]#[O+] | 16 ± 1 | 3 ± 1 |
| O=CF.[C-]#[O+] | 55 ± 1 | -42 ± 1 |

* * *

CC1OCC(NO)=CS1

| product | barrier (kcal/mol) | reaction energy (kcal/mol) |
|---|---|---|
| C=C(C=S)NO.CC=O | 38 ± 1 | 19 ± 1 |
| CC1OC/C(=N\O)CS1 | 56 ± 1 | -11 ± 1 |
| C=COCC(C=S)NO | 62 ± 1 | 23 ± 1 |
| C=CS/C=C(\CO)NO | 75 ± 1 | 15 ± 1 |

* * *

CCN(C)/C=C1\NC1C

| product | barrier (kcal/mol) | reaction energy (kcal/mol) |
|---|---|---|
| C/C=C([NH-])\C=[N+](\C)CC | 28 ± 1 | 8 ± 2 |
| C/C=C([NH-])\C=[N+](/C)CC | 29 ± 1 | 9 ± 2 |
| C/N=C/[C@@H]1N[C@H]1C.C=C | 57 ± 1 | 5 ± 1 |
| CCC1=NC1N(C)CC | 59 ± 1 | -7 ± 1 |
| CCN=C=CN(C)CC | 59 ± 1 | -8 ± 1 |
| C=C.CN/C=C1\NC1C | 72 ± 1 | 22 ± 1 |
| C=CC(=N)CN(C)CC | 79 ± 2 | -21 ± 1 |

* * *

C=C1CC12CO2.CN=S

| product | barrier (kcal/mol) | reaction energy (kcal/mol) |
|---|---|---|
| C=NSC[C@@H]1C[C@]12CO2 | 14 ± 2 | -51 ± 2 |
| C=NSC[C@@H]1C[C@@]12CO2 | 14 ± 2 | -51 ± 2 |
| CN1C/C(=C2/CO2)CS1 | 23 ± 2 | -65 ± 2 |